Computed activation energies (electronic energies, gas phase; machine-learned potential)

C=C(C)C(N)CN(C)F
* C=C(C)C=N.C=NC.F, barrier 168 ± 3 kJ/mol
* C=C(C)C(N)/C=N/C.F, barrier 211 ± 3 kJ/mol  (loss of hydrogen fluoride)
* C=NCC(N)C(=C)C.F, barrier 212 ± 3 kJ/mol  (loss of hydrogen fluoride)
* C=C(C)C(N)/C=N\C.F, barrier 220 ± 3 kJ/mol  (loss of hydrogen fluoride)
* C=C(C)C(N)N(C)CF, barrier 249 ± 3 kJ/mol

---

C/N=C(/CN=N)N=O
* C=C(N=O)NC.N#N, barrier 38 ± 9 kJ/mol  (loss of nitrogen)
* C=N/C(CN=N)=N\O, barrier 117 ± 9 kJ/mol  ([1,5] hydrogen shift)
* CN1CC1N=O.N#N, barrier 158 ± 9 kJ/mol  (loss of nitrogen)